Easiest reactions found, calculated (electronic energies, gas phase; reactants and products apart; closed-shell steps only)

# BC=C=C=C(C)F
→ B/C(C#C)=C(\C)F: ΔE -7 ± 1 kcal/mol, Ea = 15 ± 1 kcal/mol
→ BCC#CC(=C)F: ΔE 1 ± 1 kcal/mol, Ea = 60 ± 1 kcal/mol
→ BC#CC#CC.F: ΔE 9 ± 1 kcal/mol, Ea = 68 ± 1 kcal/mol
→ BC=C=C=C=C.F: ΔE 23 ± 1 kcal/mol, Ea = 72 ± 1 kcal/mol

# CC=C=CNC.S=c1[nH][nH]scno1
→ CC=C=CN(C)C(=S)NNS/C=N\O: ΔE -25 ± 1 kcal/mol, Ea = 28 ± 1 kcal/mol
→ CC=C=CNC.Sc1n[nH]scno1: ΔE 9 ± 1 kcal/mol, Ea = 47 ± 1 kcal/mol

# C[C@@](F)(Br)[C@@H](ON)SN
→ C[C@](F)(SN)[C@@H](Br)ON: ΔE -2 ± 1 kcal/mol, Ea = 40 ± 1 kcal/mol
→ Br.C=C(F)C(ON)SN: ΔE 22 ± 1 kcal/mol, Ea = 47 ± 1 kcal/mol
→ CC(F)(Br)C(=S)ON.N: ΔE -1 ± 1 kcal/mol, Ea = 53 ± 1 kcal/mol
→ CC(F)(Br)[C-](O[NH3+])SN: ΔE 50 ± 1 kcal/mol, Ea = 55 ± 1 kcal/mol
→ C/C(Br)=C(/ON)SN.F: ΔE 15 ± 1 kcal/mol, Ea = 67 ± 1 kcal/mol
→ C[C@@](F)(Br)[C@H](N)SON: ΔE 3 ± 1 kcal/mol, Ea = 74 ± 1 kcal/mol
→ CC(F)(Br)[CH-][SH+]N.N=O: ΔE 68 ± 1 kcal/mol, Ea = 81 ± 1 kcal/mol

# B[C@@](F)([C@H](C)NC)N1C[C@@H]1O
→ CN[C@@H](C)[C@]1(F)[BH2-]C/[N+]1=C\O: ΔE -14 ± 1 kcal/mol, Ea = 24 ± 1 kcal/mol

# C[C@@]1(O)CC(Br)=C(Br)[C@@]1(C)O
→ C=C1C(Br)=C(Br)CC1(C)O.O: ΔE 12 ± 1 kcal/mol, Ea = 68 ± 1 kcal/mol
→ C[C@@]12O[C@]1(Br)[C@@H](Br)C[C@@]2(C)O: ΔE 10 ± 1 kcal/mol, Ea = 75 ± 1 kcal/mol
→ C.CC1(O)C=C(Br)C(Br)=C1O: ΔE 23 ± 1 kcal/mol, Ea = 78 ± 2 kcal/mol
→ C[C@]1(O)[C@@]2(C)C[C@@H](Br)[C@]1(Br)O2: ΔE 14 ± 1 kcal/mol, Ea = 80 ± 2 kcal/mol
→ CC(=O)C(C)(O)C/C(Br)=C/Br: ΔE 6 ± 1 kcal/mol, Ea = 81 ± 1 kcal/mol
→ CC(=O)C/C(Br)=C(/Br)C(C)O: ΔE 8 ± 1 kcal/mol, Ea = 85 ± 1 kcal/mol
→ CC(=O)C(C)(O)/C(Br)=C(\C)Br: ΔE 12 ± 1 kcal/mol, Ea = 85 ± 1 kcal/mol

# COC#CC1=C(CO)COC1
→ COC=C=C1COC/C1=C/O: ΔE -9 ± 1 kcal/mol, Ea = 48 ± 1 kcal/mol
→ C=C1COCC1=C=C(O)OC: ΔE -11 ± 1 kcal/mol, Ea = 56 ± 1 kcal/mol
→ COC=C=C1COCC12CO2: ΔE 6 ± 1 kcal/mol, Ea = 59 ± 1 kcal/mol
→ COC1=C=C2COCC2CO1: ΔE -3 ± 1 kcal/mol, Ea = 68 ± 1 kcal/mol

# FC1=COC12CN2
→ O=C/C(F)=C1\CN1: ΔE -22 ± 1 kcal/mol, Ea = 24 ± 1 kcal/mol
→ O=C/C(F)=C1/CN1: ΔE -21 ± 1 kcal/mol, Ea = 29 ± 1 kcal/mol

# COBr.Cl/C=C1\C=CN1
→ CO[C@@]1([C@H](Cl)Br)C=CN1: ΔE -52 ± 1 kcal/mol, Ea = 33 ± 2 kcal/mol